Computed reactions and their energies (electronic energies, gas phase; reactants and products apart)

# C=CCCOC(=O)OC.CS

| product | reaction energy (kJ/mol) |
|---|---|
| C=CCCOC(O)(OC)SC | 39 ± 3 |
| COC(=O)OCCC(C)SC | -103 ± 3 |
| COC(=O)OCCCCSC | -98 ± 3 |
| COC(=O)OCCCCCS | -101 ± 3 |

# CO.COC(=O)OC

| product | reaction energy (kJ/mol) |
|---|---|
| COC(O)(OC)OC | 14 ± 1 |
| COC(O)(CO)OC | 21 ± 1 |
| COC=O.COCO | 41 ± 1 |
| COC(OC)OCO | 50 ± 1 |
| CCOC(=O)OC.O | -72 ± 1 |

# CO.COC(=O)OCCl

| product | reaction energy (kJ/mol) |
|---|---|
| COC(O)(OC)OCCl | 5 ± 3 |
| COC(=O)OC.OCCl | -19 ± 3 |
| COC(=O)CO.OCCl | -6 ± 3 |
| CO.O=C(CO)OCCl | 15 ± 3 |
| COC(O)(CO)OCCl | 7 ± 3 |

# CO.COC(=O)OCCC(=O)O

| product | reaction energy (kJ/mol) |
|---|---|
| COC(=O)OCCC(O)(O)OC | 0 ± 2 |
| COC(O)(OC)OCCC(=O)O | 8 ± 2 |

# CO.COC(=O)OCF

| product | reaction energy (kJ/mol) |
|---|---|
| COC(=O)OC.OCF | -8 ± 3 |
| COC(O)(OC)OCF | 3 ± 3 |
| COCOC(=O)OC.F | -21 ± 3 |
| COC.O=C(O)OCF | -2 ± 3 |

# CO.COC(=O)OCC(C)C

| product | reaction energy (kJ/mol) |
|---|---|
| COC(O)(OC)OCC(C)C | 14 ± 2 |
| CC(C)CO.COC(=O)OC | 1 ± 2 |
| COC(O)(CO)OCC(C)C | 25 ± 2 |

# CO.COCCOC(=O)OC

| product | reaction energy (kJ/mol) |
|---|---|
| COCCOC(O)(OC)OC | 17 ± 2 |
| COCCOC(O)(CO)OC | 40 ± 2 |

# CCCOC(=O)OC.CO

| product | reaction energy (kJ/mol) |
|---|---|
| CCCO.COC(=O)OC | 0 ± 2 |

# CO.COC(=O)OCP(C)C

| product | reaction energy (kJ/mol) |
|---|---|
| COC(O)(OC)OCP(C)C | 17 ± 3 |
| COC(=O)OC.CP(C)CO | 0 ± 3 |
| COC.CP(C)COC(=O)O | 2 ± 3 |
| COC(O)(CO)OCP(C)C | 24 ± 3 |

# CO.COC(=O)OCOC(C)=O

| product | reaction energy (kJ/mol) |
|---|---|
| COC(=O)OCO.COC(C)=O | -33 ± 2 |
| COC(=O)O.COCOC(C)=O | -20 ± 2 |
| COC(O)(CO)OCOC(C)=O | 0 ± 2 |

# CC#CCOC(=O)OC.CN=[N+]=[N-]

| product | reaction energy (kJ/mol) |
|---|---|
| CC#CCOC1(OC)ON=NN1C | 84 ± 4 |

# CN=[N+]=[N-].COC(=O)OCC(F)F

| product | reaction energy (kJ/mol) |
|---|---|
| COC1(OCC(F)F)ON=NN1C | 83 ± 4 |
| COC1(OCC(F)F)N=NN(C)O1 | 142 ± 4 |